Calculated relative energies of isomers, kcal/mol (gas phase, electronic energies; best shapes found; ±0.6 kcal/mol)

| isomer | energy |
|---|---|
| O=C(O)OCC(S)Br | 0.0 |
| O=C(Br)OCC(O)S | 14.8 |
| O=C(Br)OC(S)CO | 15.6 |
| O[C@@]1(Br)OC[C@@H](S)O1 | 20.5 |
| OC(O)(Br)OCC=S | 29.5 |

| isomer | energy |
|---|---|
| CC1(O)CCCC=C(S)C1 | 0.0 |
| C=C[C@@H]1C[C@](C)(O)[C@H](C)S1 | 0.2 |
| C=C[C@]1(C)C[C@H](S)[C@@H](C)O1 | 8.6 |
| C=C[C@]1(C)C[C@H](S)CCO1 | 10.7 |
| C=C[C@@H](S)C[C@](C)(O)C=C | 24.0 |

| isomer | energy |
|---|---|
| CC1CC(F)=CC1=O | 0.0 |
| CC1=C(O)C=C(F)C1 | 15.7 |
| CC1C=C(F)C=C1O | 16.0 |
| CC/C=C(/F)C=C=O | 26.3 |
| C=CCC(F)C=C=O | 29.6 |
| C=C(F)[C@@H]1C(=O)[C@@H]1C | 46.7 |
| CC1CC(F)=C=C1O | 54.2 |

| isomer | energy |
|---|---|
| C/C=C/C#CC#N | 0.0 |
| C=CCC#CC#N | 5.1 |
| N#CC#CC1CC1 | 9.3 |
| N=C=C=C1[C@H]2C[C@@H]12 | 57.3 |

| isomer | energy |
|---|---|
| C[C@@H]1C(F)=NO[C@@H]1S | 0.0 |
| CC(C=S)/C(F)=N\O | 7.6 |
| CC(C=S)/C(F)=[NH+]\[O-] | 22.7 |

| isomer | energy |
|---|---|
| O=C(F)/C=C\C[SiH2]Cl | 0.0 |
| F[C@]12O[SiH2]C[C@H]1[C@@H]2Cl | 33.6 |
| F[C@@H]1O[Si@H]2C[C@H]2[C@@H]1Cl | 35.5 |
| O=C(F)[C@@H](Cl)[C@@H]1C[SiH2]1 | 53.3 |